Lowest calculated barriers found (electronic energies, gas phase; reactants and products apart)

ON/C=C/S.SSCC1CO1
→ ONCC(S)S(=S)CC1CO1: energy change -7.7 ± 0.8 kcal/mol, Ea = 20.9 ± 0.8 kcal/mol  (addition)
→ ON[C@@H](CS)SSC[C@@H]1CO1: energy change -24.5 ± 0.8 kcal/mol, Ea = 29.4 ± 0.8 kcal/mol  (addition)

---

CC(C)N(S)C(N)=S
→ CC(C)N1SC1(N)S: energy change 22.8 ± 0.6 kcal/mol, Ea = 36.3 ± 0.6 kcal/mol
→ CC(C)N(S)C(=N)S: energy change 15.7 ± 0.6 kcal/mol, Ea = 41.3 ± 0.6 kcal/mol  ([1,3] hydrogen shift)
→ CC(C)/N=C(\N)SS: energy change 0.2 ± 0.6 kcal/mol, Ea = 43.2 ± 0.6 kcal/mol  ([1,3] shift of a group)
→ C=CC.N/C(S)=N\S: energy change 32.7 ± 0.6 kcal/mol, Ea = 52.0 ± 0.6 kcal/mol  (loss of propene)
→ C=CC.N/C(S)=N/S: energy change 32.0 ± 0.6 kcal/mol, Ea = 55.1 ± 0.6 kcal/mol  (loss of propene)
→ CC(C)[N+](=S)C(N)[S-]: energy change 41.3 ± 2.1 kcal/mol, Ea = 78.6 ± 2.1 kcal/mol  ([1,3] hydrogen shift)

---

CN(O)C(=N)F.NC(=S)CF
→ CN(O)C(N)(F)SC(=N)CF: energy change 1.2 ± 0.8 kcal/mol, Ea = 16.4 ± 0.8 kcal/mol  (addition)
→ CN(O)C(N)(F)S/C(N)=C/F: energy change 3.0 ± 0.8 kcal/mol, Ea = 33.6 ± 0.8 kcal/mol  (addition)
→ CN(O)C(F)NSC(=N)CF: energy change 8.5 ± 0.8 kcal/mol, Ea = 61.9 ± 0.8 kcal/mol  (addition)